Computed reactions, easiest found (electronic energies, gas phase; reactants and products apart; machine-learned potential)

C#CN(C)N=C.CCNPCBr
- CCNPC/C=[C-]/[N+](C)=N\CBr: ΔE = -9.6 ± 0.9 kcal/mol, barrier 54.1 ± 0.9 kcal/mol
C/C(S)=C/COCO
- C=CC(C)=S.OCO: ΔE = +8.9 ± 0.6 kcal/mol, barrier 30.2 ± 0.6 kcal/mol
- C=CC(C)S.O=CO: ΔE = -9.1 ± 0.6 kcal/mol, barrier 46.0 ± 0.6 kcal/mol
- C/C(S)=C/CO.C=O: ΔE = +16.7 ± 0.6 kcal/mol, barrier 48.1 ± 0.6 kcal/mol
- CC(=S)CCOCO: ΔE = -2.9 ± 0.6 kcal/mol, barrier 53.5 ± 0.6 kcal/mol
- C=CC(C)(O)S.C=O: ΔE = +15.1 ± 0.6 kcal/mol, barrier 61.1 ± 0.6 kcal/mol
- C=CC(C)(S)OCO: ΔE = +2.5 ± 0.6 kcal/mol, barrier 63.6 ± 0.6 kcal/mol
O=CCOO.c1c[nH]cn1
- OOC[C@H](O)[C@@H]1C=NC=N1: ΔE = -0.6 ± 0.7 kcal/mol, barrier 33.7 ± 0.7 kcal/mol
FC1=NNC12C=C2
- N=NC(F)=C1C=C1: ΔE = +2.7 ± 0.6 kcal/mol, barrier 33.6 ± 0.5 kcal/mol
CC1=C(N)O[C@]12C[C@H]2C
- C/C(C(N)=O)=C1\CC1C: ΔE = -33.5 ± 0.6 kcal/mol, barrier 24.0 ± 0.7 kcal/mol
- C/C(C(N)=O)=C1/CC1C: ΔE = -33.5 ± 0.6 kcal/mol, barrier 25.1 ± 0.7 kcal/mol
- CC1=C(C(C)C)OC1=N: ΔE = -19.6 ± 0.6 kcal/mol, barrier 73.6 ± 0.7 kcal/mol
CC(=O)O/C=C/C([O-])O
- CC(=O)O[CH-]C(O)C=O: ΔE = +21.0 ± 0.4 kcal/mol, barrier 28.8 ± 0.4 kcal/mol